Ring closure (ring of 5), calculated reaction energy and barrier (gas phase, no zero-point energy; closed-shell steps only; machine-learned potential)

(reaction energy, barrier; kcal/mol)
C=CC(=O)C(N)N → NC1[NH2+]CC=C1[O-]: +21 ± 1, 33 ± 1
C=C=C(NC=C)C(C)C#N → C=C1CC=[NH+][C-]1C(C)C#N: -5 ± 1, 58 ± 1
C=C(C=S)CCNC → C=C1CC[NH+](C)C1[S-]: +6 ± 1, 11 ± 1
C=NC1=NCSC1=C → C1CC2=[S+]C[N-]C2=N1: +23 ± 2, 40 ± 1